Calculated relative energies of isomers, kcal/mol (electronic energies, gas phase; best shapes found; machine-learned potential, ±0.7 kcal/mol)

OC1=CCSC1 < CC(=O)C1CS1 < C/C(O)=C\C=S < O=C1CCC1S < C=C(O)C1CS1 < C=C(O)/C=C/S < C=C(O)C(=C)S < C=C(O)CC=S < C=[S+][CH-]C(=C)O < CC1(O)C2[CH-][S+]21
0.0, 2.5, 6.7, 10.1, 12.0, 13.1, 15.2, 16.4, 47.9, 72.7

COC(=O)C(C)OS(C)(=O)=O < CO/C(O)=C(\C)OS(C)(=O)=O < C=S(=O)(O)OC(C)C(=O)OC < COC(=O)C1CS(C)(=O)(O)O1 < C=S1(=O)OC(C)C(O)(OC)O1
0.0, 25.5, 45.0, 51.4, 54.4

COC(C=C=O)CF < COC(F)CC#CO < COC(C#CO)CF
0.0, 20.8, 32.2

CN[C@@H](C)[C@H](CN)C(C)=O < CCC(C)(/C=C/N)ONC < CNO[C@]1(C)[C@@H](C)[C@@H]1CN
0.0, 43.1, 54.1

C/C([O-])=C/C(=O)CB(O)O < C/C(O)=C/C(=O)C=[B-](O)O < CC(=O)CC(=O)CB([O-])O ≈ C=C([O-])CC(=O)CB(O)O < C=C([O-])C(B(O)O)C(C)=O < CC([O-])=C=C(O)CB(O)O
0.0, 2.9, 13.5, 13.5, 14.0, 41.2

C=N/N=C(/CC)CC(C)(C)F < C/C=C(CC(C)(C)F)\N=N\C < C=NN/C(=C/C)CC(C)(C)F < CCC(=C/C(C)(C)F)/N=N\C
0.0, 5.6, 8.1, 18.9